Calculated barriers (gas phase, electronic energies; relative to separate molecules; closed-shell steps only; machine-learned potential)

reactant: N/C=N/OCC1=CP1
product: C=C1P[C@@H]1[C@@H](N)N=O
barrier: 1.70 ± 0.03 eV

reactant: N/C=N/OCC1=CP1
product: C=C1P[C@@H]1[C@H](N)N=O
barrier: 1.93 ± 0.03 eV

reactant: CC(=O)C1CS1.NO
product: C[C@@](O)(ON)[C@H]1CS1
barrier: 1.49 ± 0.02 eV

reactant: C#CC1CS1.CNC
product: C#CC(=C)S.CNC
barrier: 2.17 ± 0.03 eV

reactant: C#CC1CS1.CNC
product: CN(C)/C=C\C1CS1
barrier: 3.09 ± 0.02 eV

reactant: C=C(CONC)OCS
product: C=S.CNOCC(C)=O
barrier: 1.45 ± 0.03 eV

reactant: C=C(CONC)OCS
product: C=C(O)CONC.C=S
barrier: 1.97 ± 0.03 eV

reactant: C=C(CONC)OCS
product: C=C(CO)OCS.C=N
barrier: 2.75 ± 0.03 eV

reactant: C=C(CONC)OCS
product: CNOCC1CSCO1
barrier: 2.77 ± 0.09 eV

reactant: C=P(C)(C)C.FC1CS1
product: CP(C)(C)(C)C1(F)CS1
barrier: 0.79 ± 0.03 eV

reactant: C=P(C)(C)C.FC1CS1
product: CP1(C)(C)CC(F)CS1
barrier: 1.50 ± 0.03 eV

reactant: F.O=[N+]([O-])C1CS1
product: FC1CS1.O=NO
barrier: 2.38 ± 0.03 eV

reactant: F.O=[N+]([O-])C1CS1
product: O=NC1CS1.OF
barrier: 3.87 ± 0.03 eV

reactant: COCC1CS1.CS
product: COCC(S)CSC
barrier: 2.24 ± 0.03 eV

reactant: C#[N+][O-].CC(=O)C1CS1
product: C/C(=C/C[S-])OC=[N+]=O
barrier: 1.60 ± 0.09 eV

reactant: C#[N+][O-].CC(=O)C1CS1
product: CC(=O)C1CS1.[C-]#[N+]O
barrier: 1.71 ± 0.03 eV

reactant: C[C@@H]1C[SiH2][C@@H](P)[C@@H](C)S1
product: C=C[C@H](P)[SiH2]C[C@@H](C)S
barrier: 2.92 ± 0.03 eV

reactant: C[C@@H]1C[SiH2][C@@H](P)[C@@H](C)S1
product: C/C=C/[SiH2][C@@H](P)[C@@H](C)S
barrier: 3.17 ± 0.03 eV

reactant: C[C@@H]1C[SiH2][C@@H](P)[C@@H](C)S1
product: C[C@H](C=P)S[C@H](C)C[SiH3]
barrier: 3.19 ± 0.03 eV

reactant: C[C@@H]1C[SiH2][C@@H](P)[C@@H](C)S1
product: CCSC(C)C[SiH2]C=P
barrier: 3.68 ± 0.03 eV

reactant: C1C2=C1C2.CCN1CC1=O
product: CCN1C[C@@H]1O[C@]12C=C1C2
barrier: 1.64 ± 0.03 eV

reactant: C1C2=C1C2.CCN1CC1=O
product: CCN1C=C1O[C@]12C[C@H]1C2
barrier: 1.67 ± 0.03 eV

reactant: C1=CCC=C1.ClCC1CS1
product: ClC[C@@H]1C[C@@H]2C=C[C@@H](C2)S1
barrier: 2.17 ± 0.03 eV

reactant: C1=CCC=C1.ClCC1CS1
product: Cl[C@@H]([C@H]1C=CCC1)[C@H]1CS1
barrier: 2.22 ± 0.03 eV

reactant: C1=CCC=C1.ClCC1CS1
product: ClC[C@@]1([C@@H]2C=CCC2)CS1
barrier: 2.23 ± 0.03 eV

reactant: C1=CCC=C1.ClCC1CS1
product: ClC[C@@H]1CS[C@@H]2C=C[C@H]1C2
barrier: 2.26 ± 0.03 eV

reactant: C1=CCC=C1.ClCC1CS1
product: ClC[C@@H]1S[C@H]1[C@@H]1C=CCC1
barrier: 2.33 ± 0.03 eV

reactant: C1=CCC=C1.ClCC1CS1
product: Cl[C@@H]([C@@H]1C=CCC1)[C@@H]1CS1
barrier: 2.36 ± 0.03 eV

reactant: C1=CCC=C1.ClCC1CS1
product: ClC[C@@H]1S[C@@H]1[C@H]1C=CCC1
barrier: 2.49 ± 0.03 eV

reactant: C1=CCC=C1.ClCC1CS1
product: ClC[C@@H]1S[C@@H]1[C@@H]1C=CCC1
barrier: 2.56 ± 0.03 eV

reactant: C#[N+][O-].C=CC1CS1
product: C1=NOC[C@@H]1[C@H]1CS1
barrier: 0.68 ± 0.02 eV

reactant: C#[N+][O-].C=CC1CS1
product: C1=NOC[C@@H]2S[C@H]2C1
barrier: 2.25 ± 0.04 eV

reactant: C#[N+][O-].C=CC1CS1
product: C=CC1CS1.[C-]#[N+]O
barrier: 2.44 ± 0.02 eV